[4+2] cycloaddition: 6 computed examples (gas phase, electronic energies; relative to separate molecules; ±0.04 eV)

(reaction energy; eV)
- FC1=C(F)C1.FC1=CCN=N1 → FC1=NN2C[C@H]1[C@]1(F)C[C@]21F: -2.15
- Cc1nc(F)sc1N.N=C=CN=O → C[C@]12N=C(F)S[C@@]1(N)ON=CC2=N: -1.76
- C=C=CC(N)S.Fc1cnc(Cl)[nH]1 → C=C1[C@H]([C@@H](N)S)[C@@]2(F)C=N[C@]1(Cl)N2: -1.06
- CCB(C)C=O.O/C=C/C1=CC1 → CCB(C)[C@H]1O[C@H](O)C=C2C[C@@H]21: -1.52
- CC#CPC.FC1=CN=NC1 → CPC1=C(C)N2CC1(F)C=N2: -1.26
- CCc1ccn(Cl)n1.F/C(Cl)=C\S → CCC1=C[C@H]2[C@@H](S)[C@](F)(Cl)N1N2Cl: 0.18